Calculated relative energies of isomers, kJ/mol (gas phase, no zero-point energy; best shapes found; machine-learned potential, ±3 kJ/mol)

Cc1cc(N)c(C)s1 < CC(=S)C(C)=C=CN < CC#CC(N)C(C)=S < C=C(S)C(N)C#CC < C=C=C1[C@H](N)[C@]1(C)S
0, 184, 212, 228, 295

---

CC(=O)OC/C=C/[Si](C)(C)C < C=CC(OC(C)=O)[Si](C)(C)C < C=C[C@H]1O[C@](C)(O)C[Si]1(C)C < C=CC(OC(=C)O)[Si](C)(C)C
0, 11, 48, 128

---

FC1=NCC2=COCN21 < C=NC1=NCC1(F)C=O < FN1COC=C2CN=C21 < C=NC1=C=COCN1F < FN1COCC2=CN=C21
0, 80, 294, 408, 435

---

N=C=CC(=O)C1CCC1 < NC#CC(=O)C1CCC1 < N[C][C@H]1C(=O)[C@@H]2C[C@H]1C2 < N=C=C=C(O)C1CCC1 < NC#CC(O)=C1CCC1
0, 65, 85, 92, 114